Easiest reactions found, calculated (gas phase, electronic energies; products apart; closed-shell steps only)

**C=C1[C@H](ON)O[C@H]1S**
  C=C(C=S)C(O)ON   energy change -14.1 ± 0.6 kcal/mol, barrier 37.2 ± 0.6 kcal/mol
  C=C=CS.NOC=O   energy change 5.5 ± 0.6 kcal/mol, barrier 52.6 ± 2.1 kcal/mol  (retro-[2+2] cycloaddition)
  C=C=CON.O=CS   energy change 21.4 ± 0.6 kcal/mol, barrier 52.7 ± 0.6 kcal/mol  (retro-[2+2] cycloaddition)
  C/C(=C\S)C(=O)ON   energy change -41.5 ± 0.6 kcal/mol, barrier 70.7 ± 2.1 kcal/mol
  C=C1C(=O)OC1S.N   energy change -49.2 ± 0.6 kcal/mol, barrier 72.9 ± 0.6 kcal/mol  (loss of ammonia)

**CCN(O)CN**
  C/C=N/CN.O   energy change -22.4 ± 0.4 kcal/mol, barrier 60.3 ± 0.4 kcal/mol  (loss of water)
  CC/N=C/N.O   energy change -32.1 ± 0.4 kcal/mol, barrier 61.4 ± 0.4 kcal/mol  (loss of water)
  C/C=N\CN.O   energy change -20.7 ± 0.4 kcal/mol, barrier 64.2 ± 0.4 kcal/mol  (loss of water)
  CC/N=C\N.O   energy change -30.5 ± 0.4 kcal/mol, barrier 67.9 ± 0.4 kcal/mol  (loss of water)
  C=C.NCNO   energy change 24.1 ± 0.4 kcal/mol, barrier 71.9 ± 0.4 kcal/mol  (loss of ethylene)

**C/[O+]=C/c1ccncc1**
  C=[O+]Cc1ccncc1   energy change 15.8 ± 0.6 kcal/mol, barrier 59.7 ± 0.6 kcal/mol  ([1,3] hydrogen shift)
  C[O+]=C=C1C=CNC=C1   energy change 25.8 ± 0.6 kcal/mol, barrier 116.6 ± 0.6 kcal/mol  ([1,5] hydrogen shift)

**CSC1CC(=O)OC1=O**
  C=S.O=C1CC=C(O)O1   energy change 46.7 ± 0.6 kcal/mol, barrier 55.0 ± 0.6 kcal/mol
  CS.O=C1C=CC(=O)O1   energy change 22.3 ± 0.6 kcal/mol, barrier 66.3 ± 0.7 kcal/mol  (loss of methanethiol)
  CSC(=C=O)CC(=O)O   energy change 21.9 ± 0.6 kcal/mol, barrier 67.7 ± 0.6 kcal/mol
  CSC(C=C=O)C(=O)O   energy change 24.4 ± 0.6 kcal/mol, barrier 68.8 ± 0.6 kcal/mol
  CSC1=C(O)OC(=O)C1   energy change 17.1 ± 0.6 kcal/mol, barrier 78.8 ± 0.6 kcal/mol  ([1,3] hydrogen shift)
  CSC1C=C(O)OC1=O   energy change 20.7 ± 0.6 kcal/mol, barrier 82.6 ± 0.6 kcal/mol  ([1,3] hydrogen shift)
  O=C1O[C@]2(O)CS[C@H]1C2   energy change 4.7 ± 0.6 kcal/mol, barrier 85.5 ± 0.7 kcal/mol

**O=C1CC12CCC2**
  C=C1CCC1.[C-]#[O+]   energy change -18.1 ± 0.3 kcal/mol, barrier 33.0 ± 0.3 kcal/mol  (retro-[2+1] cycloaddition)

**C=C(C)N1[SiH2]C1C**
  C=C[SiH2]N=C(C)C   energy change -23.1 ± 0.5 kcal/mol, barrier 32.3 ± 0.5 kcal/mol
  CC1=NC(C)[SiH2]C1   energy change -26.2 ± 0.5 kcal/mol, barrier 43.7 ± 0.5 kcal/mol  ([1,3] shift of a group)
  CC(C)=[N+]1[SiH-]C1C   energy change 7.3 ± 0.5 kcal/mol, barrier 51.4 ± 0.5 kcal/mol  ([1,4] hydrogen shift)
  CC(C)=[N+]1[SiH2][C-]1C   energy change 26.2 ± 0.5 kcal/mol, barrier 52.2 ± 0.5 kcal/mol  ([1,4] hydrogen shift)